[1,5] shift of a group, calculated (electronic energies, gas phase; closed-shell steps only)

(barrier, reaction energy; kcal/mol)
- C=C/C(C)=C(\OC)SN → CC/C=C(/C)C(=O)SN: 50.6 ± 2.1, -28.7 ± 0.6
- C=CC#CCOCCC → C=C=C=CCOCCC: 84.7 ± 0.4, +9.0 ± 0.4
- CC(C)(Cl)C1=CN=COC1 → CC(C)=C1C=NC(Cl)OC1: 41.3 ± 0.7, +5.2 ± 0.7
- O=C=C(O)/C(F)=C1/CN1 → C=C1NC(=O)C(O)=C1F: 29.3 ± 0.6, -77.1 ± 0.6
- O=C=C=C1N=NCC1F → C=N/N=C1/C(=C=O)C1F: 61.5 ± 0.7, +26.9 ± 0.6
- C=C/C(CC)=C(\OC)SC → CC/C=C(/CC)C(=O)SC: 50.5 ± 2.1, -28.7 ± 0.7